Isomers by computed energy, kcal/mol (gas phase, no zero-point energy; best shapes found; ±0.6 kcal/mol)

isomer,energy
CCNCC(=S)C(C)=C(C)C,0
C=C(C)[C@@]1(C)S[C@@H]1CNCC,1
CC[NH+]1CC([S-])=C(C)C1(C)C,6

isomer,energy
BrC1=CCCCC#C1,0
BrC1=CCC1=C1CC1,7
C=C=C(Br)C#CCC,8
C=CC(Br)=C=C1CC1,10

isomer,energy
NNC#CCCCBr,0
N=[NH+]/[C-]=C/CCCBr,18
NN1C=C1CCCBr,26

isomer,energy
SC1NC=C[SiH2]1,0
[S-]C1[NH+]=CC[SiH2]1,21
[S-]C1[NH2+]C=C[SiH2]1,29